Calculated start, saddle point and product (electronic energies, gas phase; machine-learned potential, ±0.7 kcal/mol)

C=C(NC(N)(Cl)Br)ON → Br.C=C(NC(=N)Cl)ON (loss of hydrogen bromide)

Reactant (Å):
C -1.6 -1.5 -0.6
C -0.5 -0.9 -0.2
N -0.5 0.2 0.7
C 0.0 1.5 0.2
N 1.4 1.4 -0.3
Cl -0.1 2.7 1.5
Br -1.2 2.2 -1.3
O 0.7 -1.3 -0.7
N 1.7 -1.6 0.4
H -1.6 -2.4 -1.1
H -2.6 -1.1 -0.3
H -1.3 0.4 1.2
H 1.7 2.3 -0.6
H 1.5 0.7 -1.0
H 1.7 -0.8 0.9
H 1.2 -2.3 0.9

Transition state (Å), 13.9 kcal/mol above it:
C -1.6 -1.5 -0.5
C -0.5 -0.9 -0.2
N -0.5 0.3 0.7
C 0.3 1.4 0.5
N 1.3 1.5 -0.3
Cl 0.0 2.6 1.6
Br -1.2 1.8 -2.1
O 0.7 -1.2 -0.7
N 1.7 -1.6 0.3
H -1.6 -2.4 -1.1
H -2.6 -1.1 -0.2
H -1.3 0.4 1.3
H 1.6 2.4 -0.4
H 1.1 1.0 -1.2
H 1.8 -0.8 0.9
H 1.2 -2.3 0.9

Product (Å), at 2.2 kcal/mol:
C -1.9 -1.3 -0.2
C -0.6 -0.8 0.0
N -0.4 0.1 1.0
C 0.3 1.3 0.9
N 1.0 1.5 -0.1
Cl 0.1 2.3 2.2
Br 0.2 1.1 -3.5
O 0.4 -1.3 -0.7
N 1.6 -1.5 0.0
H -2.0 -2.2 -0.9
H -2.7 -0.9 0.2
H -1.1 0.1 1.8
H 1.5 2.4 -0.1
H 0.6 1.0 -2.1
H 2.0 -0.5 0.2
H 1.4 -1.9 0.9

Bond lengths, start to saddle to product (Å; atoms in order): C4-Br7 2.06, 3.06, 4.32; N5-H14 1.01, 1.02, 2.04; Br7-H14 3.08, 2.59, 1.43